Computed activation energies (gas phase, electronic energies; machine-learned potential, ±0.7 kcal/mol)

C[C@@H]1[C@@](C)(N(N)S)[C@]1(C)N
- C[C@@H]1[C@@](C)(N([NH3+])[S-])[C@]1(C)N: Ea = 35.3 kcal/mol  ([1,3] hydrogen shift)